Computed reactions, easiest found (electronic energies, gas phase; products apart)

# CCN(CO)C(S)C#CO
* CC[NH+](CO)C([S-])C#CO, ΔE 15.0 ± 0.7 kcal/mol, Ea = 27.2 ± 0.7 kcal/mol  ([1,3] hydrogen shift)
* CCN(C=C=C=O)CO.S, ΔE -18.6 ± 0.7 kcal/mol, Ea = 30.6 ± 0.7 kcal/mol  (loss of hydrogen sulfide)
* CC/N=C/O.OC=C=CS, ΔE -6.8 ± 0.7 kcal/mol, Ea = 33.8 ± 0.7 kcal/mol
* CCN(CO)C(S)C=C=O, ΔE -30.7 ± 0.7 kcal/mol, Ea = 61.9 ± 0.7 kcal/mol

* * *

# CN1NC(Cl)(Cl)C1(C)N
* CN1N=C(Cl)C1(C)N.Cl, ΔE 10.3 ± 0.6 kcal/mol, Ea = 31.1 ± 0.6 kcal/mol  (loss of hydrogen chloride)
* C/N=N/C(Cl)=C(/C)N.Cl, ΔE -1.7 ± 0.6 kcal/mol, Ea = 32.5 ± 0.6 kcal/mol  (loss of hydrogen chloride)
* C/N=C(\C)N.N=C(Cl)Cl, ΔE -16.1 ± 0.6 kcal/mol, Ea = 50.4 ± 2.1 kcal/mol  (retro-[2+2] cycloaddition)